Computed activation energies (gas phase, no zero-point energy; relative to separate molecules; closed-shell steps only)

Start: COC1(F)NC(=C=S)CS1
→ COC1=NC(=C=S)CS1.F: Ea = 135 ± 3 kJ/mol  (loss of hydrogen fluoride)
→ COC1(F)N=C([C]S)CS1: Ea = 195 ± 9 kJ/mol  ([1,4] hydrogen shift)
→ CO/C(F)=N/C(=C=S)CS: Ea = 200 ± 3 kJ/mol
→ CO.FC1=NC(=C=S)CS1: Ea = 233 ± 3 kJ/mol  (loss of methanol)
→ COC1(F)N=C(C=S)CS1: Ea = 236 ± 9 kJ/mol  ([1,3] hydrogen shift)
→ F[C@]12N[C@](C=S)(CO1)CS2: Ea = 244 ± 3 kJ/mol
→ C=C([NH-])C#[S+].COC(F)=S: Ea = 267 ± 9 kJ/mol  (retro-[3+2] cycloaddition)

Start: CS[C@H]1C(Cl)=C1[C@@H](O)Cl
→ C=S.O[C@@H](Cl)C1=C[C@@H]1Cl: Ea = 182 ± 3 kJ/mol

Start: CC(C)(C)[S+]=C=NCC#N
→ CC(C)C[S+]=C=NCC#N: Ea = 142 ± 3 kJ/mol

Start: CC1=C(N)SC1.S=CCC1C=C1
→ C[C@]1([C@@H]2C[C@H]2CC=S)CSC1=N: Ea = 55 ± 4 kJ/mol  (addition)
→ CC1=CSC1(N)SCCC1C=C1: Ea = 100 ± 4 kJ/mol  (addition)
→ C=C1CS[C@]1(N)[C@@H]1C[C@H]1CC=S: Ea = 112 ± 4 kJ/mol  (addition)

Start: CC[C@H]1C=C[C@H](CO)O[C@@H]1N
→ CC[C@H](C=N)/C=C\[C@@H](O)CO: Ea = 258 ± 3 kJ/mol
→ C=C1C=C[C@H](CC)[C@@H](N)O1.O: Ea = 315 ± 3 kJ/mol  (loss of water)
→ CCC/C=C\C(CO)OC=N: Ea = 435 ± 3 kJ/mol

Start: CCC(C)=C=CC(C)=O
→ CCC1=C(/C=C(/C)O)C1: Ea = 244 ± 2 kJ/mol
→ C/C=C(C)/C=C\C(C)=O: Ea = 267 ± 2 kJ/mol  ([1,3] hydrogen shift)
→ CCC(C)=C=C=C(C)O: Ea = 274 ± 2 kJ/mol  ([1,3] hydrogen shift)
→ C=C(/C=C\C(C)=O)CC: Ea = 283 ± 2 kJ/mol  ([1,3] hydrogen shift)
→ C#CC(C)CC.C=C=O: Ea = 316 ± 2 kJ/mol  (loss of ketene)